Computed reactions, easiest found (electronic energies, gas phase; reactants and products apart; closed-shell steps only; machine-learned potential)

From OC1(O)CCN1

| product | barrier (kcal/mol) | reaction energy (kcal/mol) | kind |
|---|---|---|---|
| NCCC(=O)O | 33.6 ± 0.4 | -27.4 ± 0.4 |  |
| O.O=C1CCN1 | 38.2 ± 0.4 | -4.3 ± 0.4 | loss of water |
| CCNC(=O)O | 57.8 ± 0.4 | -36.5 ± 0.4 |  |

From CC[C@]1(C)O[C@H]2C[C@H]21

| product | barrier (kcal/mol) | reaction energy (kcal/mol) | kind |
|---|---|---|---|
| CC/C(C)=C/CC=O | 39.5 ± 2.0 | -27.7 ± 0.3 |  |
| CC[C@@]1(C)C[C@@H]1C=O | 66.4 ± 2.0 | -24.8 ± 0.3 |  |
| C1=CC1.CCC(C)=O | 68.8 ± 2.0 | 24.3 ± 0.3 | retro-[2+2] cycloaddition |

From C=C(NC)[C@]1(C)CC[C@H](S)O1

| product | barrier (kcal/mol) | reaction energy (kcal/mol) | kind |
|---|---|---|---|
| C=C(NC)C(C)(O)CCC=S | 38.3 ± 0.8 | 12.1 ± 0.8 |  |
| C=C(NC)C(C)(CC)OC=S | 85.4 ± 0.8 | 11.2 ± 0.8 |  |

From C=C(C)[C@]1(O)C[C@H]1Br

| product | barrier (kcal/mol) | reaction energy (kcal/mol) | kind |
|---|---|---|---|
| Br.C=CC(=O)C(=C)C | 26.3 ± 0.6 | -3.8 ± 0.6 | loss of hydrogen bromide |
| CC(C)=C(O)/C=C/Br | 55.8 ± 2.1 | -13.4 ± 0.6 |  |
| CC1(C)O[C@]12C[C@H]2Br | 70.3 ± 0.6 | 15.2 ± 0.6 |  |
| C=C(C)C1=CC1Br.O | 73.0 ± 0.6 | 26.8 ± 0.6 | loss of water |

From C=NC(=C)OO.OC#CNO

| product | barrier (kcal/mol) | reaction energy (kcal/mol) | kind |
|---|---|---|---|
| C=NC(C)(OO)C(=C=O)NO | 9.3 ± 0.8 | -60.5 ± 0.8 | addition |
| C=C(OO)N(C)C(=C=O)NO | 19.9 ± 0.8 | -48.0 ± 0.8 | addition |

From COC1=C(C)C(=O)C=NC1C

| product | barrier (kcal/mol) | reaction energy (kcal/mol) | kind |
|---|---|---|---|
| C[OH+]c1c(C)ncc([O-])c1C | 76.4 ± 0.8 | 52.4 ± 0.8 | [1,3] hydrogen shift |

From C=C(CS)C(C)C

| product | barrier (kcal/mol) | reaction energy (kcal/mol) | kind |
|---|---|---|---|
| CC(C)C1(C)CS1 | 50.5 ± 0.5 | -6.1 ± 0.5 |  |
| C=CC(C)C.C=S | 58.0 ± 2.1 | 28.8 ± 0.5 |  |
| C/C(=C/S)C(C)C | 77.2 ± 0.5 | -2.1 ± 0.5 | [1,3] hydrogen shift |
| C=C(C=S)C(C)C.[H][H] | 86.2 ± 0.5 | 30.1 ± 0.5 | loss of hydrogen |

From CCN1CC[C@H](C)[C@H](Cl)S1

| product | barrier (kcal/mol) | reaction energy (kcal/mol) | kind |
|---|---|---|---|
| CC/N=C/C[C@H](C)[C@@H](S)Cl | 64.2 ± 2.1 | 5.2 ± 0.7 |  |
| CC[N+]1([S-])CCC(C)C1Cl | 68.8 ± 0.7 | 14.0 ± 0.7 | [1,2] shift of a group |
| C/C=N/CC[C@H](C)[C@@H](S)Cl | 72.7 ± 2.1 | 5.1 ± 0.7 |  |
| C=C.C[C@H]1CCNS[C@H]1Cl | 73.9 ± 0.7 | 25.7 ± 0.7 | loss of ethylene |
| C=C[C@H](C)[C@H](Cl)SNCC | 82.1 ± 0.7 | 18.5 ± 0.7 |  |

From CC1(N)C=C(O)CCC1

| product | barrier (kcal/mol) | reaction energy (kcal/mol) | kind |
|---|---|---|---|
| CC1=CC(O)=CCC1.N | 53.8 ± 0.6 | 14.2 ± 0.6 | loss of ammonia |
| CC1(N)CCCC(=O)C1 | 60.3 ± 0.6 | -10.0 ± 0.6 | [1,3] hydrogen shift |
| C.NC1=CC(O)=CCC1 | 73.5 ± 0.7 | 15.1 ± 0.6 | loss of methane |
| C=C1C=C(O)CCC1.N | 73.6 ± 0.6 | 12.1 ± 0.6 | loss of ammonia |
| CCCC(C)(N)C=C=O | 91.3 ± 0.6 | 16.3 ± 0.6 |  |
| C=C(O)CCCC(C)=N | 92.4 ± 0.6 | 14.6 ± 0.6 |  |
| CCC/C(O)=C\C(C)=N | 102.6 ± 0.6 | 12.3 ± 0.6 |  |

From CCC1CCSC1=O

| product | barrier (kcal/mol) | reaction energy (kcal/mol) | kind |
|---|---|---|---|
| C=C.OC1=CCCS1 | 68.1 ± 0.6 | 48.1 ± 0.6 | loss of ethylene |
| CCC(=C=O)CCS | 69.1 ± 0.6 | 32.8 ± 0.6 |  |
| CCC(C=O)CC=S | 77.5 ± 0.6 | 32.4 ± 0.6 |  |
| C=CC(CC)C(=O)S | 78.2 ± 2.1 | 21.8 ± 0.6 |  |
| CCC1=C(O)SCC1 | 79.8 ± 0.6 | 19.7 ± 0.6 | [1,3] hydrogen shift |
| C=CC(CC)C(O)=S | 88.7 ± 2.1 | 24.1 ± 0.6 |  |

From C=C[C@]1(F)S[C@@H]1C

| product | barrier (kcal/mol) | reaction energy (kcal/mol) | kind |
|---|---|---|---|
| CC1SCC=C1F | 39.7 ± 0.5 | -15.9 ± 0.5 | [1,3] shift of a group |
| C=C/C(F)=C(\C)S | 44.9 ± 2.1 | -2.8 ± 0.5 |  |
| C=C=C(F)C(C)S | 49.9 ± 0.5 | 18.1 ± 0.5 |  |
| C=CC(=S)C(C)F | 59.6 ± 0.5 | -2.7 ± 0.5 |  |
| C=CC(F)(S)C=C | 63.3 ± 0.5 | 5.2 ± 0.5 |  |
| C=CS/C(F)=C/C | 63.6 ± 0.5 | 5.2 ± 0.5 |  |

From C=C(N)C(=O)C(=C)O

| product | barrier (kcal/mol) | reaction energy (kcal/mol) | kind |
|---|---|---|---|
| C=C([O-])C(=O)C(C)=[NH2+] | 37.9 ± 0.6 | 31.8 ± 2.2 | [1,5] hydrogen shift |
| C=C(N)C(=O)C(C)=O | 64.4 ± 0.6 | -7.6 ± 0.6 | [1,3] hydrogen shift |
| C=C(O)C(=O)C(C)=N | 70.8 ± 0.6 | -3.3 ± 0.6 | [1,3] hydrogen shift |
| C=C=N.CC(O)=C=O | 79.6 ± 0.6 | 49.1 ± 0.6 |  |
| C=C1NCC(O)C1=O | 82.4 ± 2.1 | -5.3 ± 0.6 |  |